Isomers, calculated energies in kJ/mol (gas phase, electronic energies; best shapes found; from a machine-learned potential)

| isomer | energy |
|---|---|
| COCC(=N)C1(C)COCO1 | 0 |
| COCC1=NOCC1(C)OC | 130 ± 3 |
| CO/C=C1/NOCC1(C)OC | 195 ± 3 |

| isomer | energy |
|---|---|
| CCC1C=COC(C)=[O+]1 | 0 |
| CCC(CC#[O+])CC=O | 19 ± 2 |
| C/C=C/C(C=O)C(C)=[OH+] | 43 ± 2 |
| CC/C=C\C=[O+]/C(C)=O | 48 ± 2 |
| CCC(C)/C=C\OC#[O+] | 164 ± 2 |